Calculated reactions, lowest barriers found (gas phase, electronic energies; reactants and products apart; closed-shell steps only; machine-learned potential)

Reactant: C=CC(O)CSC
Product: C=C/C=C/SC.O
Barrier: 67.8 ± 0.5 kcal/mol
Reaction energy: 6.5 ± 0.5 kcal/mol

Reactant: C=CC(O)CSC
Product: C=C=CCSC.O
Barrier: 80.1 ± 0.5 kcal/mol
Reaction energy: 22.9 ± 0.5 kcal/mol

Reactant: C=CC(O)CSC
Product: C=C.CSCC=O
Barrier: 87.6 ± 0.5 kcal/mol
Reaction energy: 15.2 ± 0.5 kcal/mol

Reactant: C=CC(O)CSC
Product: C[C@@H]1CSC[C@H]1O
Barrier: 91.0 ± 0.5 kcal/mol
Reaction energy: -22.2 ± 0.5 kcal/mol

Reactant: C=CC(O)CSC
Product: C=CC=O.CSC
Barrier: 97.5 ± 0.5 kcal/mol
Reaction energy: 11.9 ± 0.5 kcal/mol

---

Reactant: CC[C@@H](C)O[C@@H](C)C=O
Product: C/C=C/O.CCC(C)=O
Barrier: 56.3 ± 0.4 kcal/mol
Reaction energy: 8.2 ± 0.4 kcal/mol

Reactant: CC[C@@H](C)O[C@@H](C)C=O
Product: CC1CO1.CCC(C)=O
Barrier: 75.5 ± 0.4 kcal/mol
Reaction energy: 21.6 ± 0.4 kcal/mol

---

Reactant: CC#C[C@@]1(Cl)C[C@@H](C)O1
Product: CC#CC1=CC(C)O1.Cl
Barrier: 36.1 ± 0.6 kcal/mol
Reaction energy: 20.6 ± 0.6 kcal/mol

Reactant: CC#C[C@@]1(Cl)C[C@@H](C)O1
Product: C=C=C=C1CC(C)O1.Cl
Barrier: 39.7 ± 0.6 kcal/mol
Reaction energy: 25.2 ± 0.6 kcal/mol

Reactant: CC#C[C@@]1(Cl)C[C@@H](C)O1
Product: CC#CC(=O)CC(C)Cl
Barrier: 54.9 ± 0.6 kcal/mol
Reaction energy: -19.9 ± 0.6 kcal/mol

Reactant: CC#C[C@@]1(Cl)C[C@@H](C)O1
Product: C=CC.CC#CC(=O)Cl
Barrier: 56.3 ± 0.6 kcal/mol
Reaction energy: 3.8 ± 0.6 kcal/mol

Reactant: CC#C[C@@]1(Cl)C[C@@H](C)O1
Product: C=C(Cl)C#CC.CC=O
Barrier: 56.8 ± 2.1 kcal/mol
Reaction energy: 8.3 ± 0.6 kcal/mol

---

Reactant: C=CO.CC(=O)OCC1CC1
Product: C=COC(C)=O.OCC1CC1
Barrier: 43.4 ± 0.4 kcal/mol
Reaction energy: 4.3 ± 0.4 kcal/mol

Reactant: C=CO.CC(=O)OCC1CC1
Product: C=C(OCC1CC1)OC(C)O
Barrier: 46.8 ± 0.4 kcal/mol
Reaction energy: 6.3 ± 0.4 kcal/mol

---

Reactant: COC(C)=O.O=COO
Product: C=C(OC)OC(O)OO
Barrier: 45.8 ± 0.4 kcal/mol
Reaction energy: 27.9 ± 0.4 kcal/mol

Reactant: COC(C)=O.O=COO
Product: COC(=O)CC=O.OO
Barrier: 75.6 ± 0.4 kcal/mol
Reaction energy: 15.4 ± 0.4 kcal/mol

---

Reactant: C/C(N)=C\C#N.CCSC(C)=O
Product: CCSC(C)(O)N=C=C=C(C)N
Barrier: 55.9 ± 0.8 kcal/mol
Reaction energy: 37.7 ± 0.8 kcal/mol

Reactant: C/C(N)=C\C#N.CCSC(C)=O
Product: C=C(O)SCC.CC(=N)C=C=N
Barrier: 59.6 ± 0.8 kcal/mol
Reaction energy: 46.6 ± 0.8 kcal/mol

Reactant: C/C(N)=C\C#N.CCSC(C)=O
Product: C=C(O[C@@H](C#N)[C@H](C)N)SCC
Barrier: 60.6 ± 0.8 kcal/mol
Reaction energy: 21.4 ± 0.8 kcal/mol

Reactant: C/C(N)=C\C#N.CCSC(C)=O
Product: C.CCSC(=O)N/C(C)=C/C#N
Barrier: 89.5 ± 0.8 kcal/mol
Reaction energy: -6.8 ± 0.8 kcal/mol